Loss of nitrogen: 12 computed examples (gas phase, electronic energies; products apart)

(barrier, reaction energy; kcal/mol)
C/N=N\CC1CO1 → CCC1CO1.N#N: 48.0 ± 2.1, -65.1 ± 0.5
C/N=N\CC(=O)OC → CCC(=O)OC.N#N: 42.8 ± 2.1, -67.9 ± 0.6
C/N=N\CC1CC1 → CCC1CC1.N#N: 47.9 ± 2.1, -63.7 ± 0.5
C/N=N\CSC → CCSC.N#N: 43.6 ± 2.0, -64.7 ± 0.4
C=CC/N=N\C → C=CCC.N#N: 36.2 ± 2.0, -64.7 ± 0.5
C/N=N\CS(C)=O → CCS(C)=O.N#N: 45.5 ± 2.1, -65.8 ± 0.5
C[C@@]1(F)C[C@]1(Cl)CN=N → C=C(Cl)C(C)(C)F.N#N: 36.1 ± 0.7, -65.8 ± 0.7
C#CC/N=N\C → C#CCC.N#N: 37.8 ± 2.0, -67.1 ± 0.4
C/N=N\CCF → CCCF.N#N: 49.8 ± 2.0, -65.0 ± 0.4
C/N=N\CF → CCF.N#N: 52.8 ± 2.0, -65.6 ± 0.4
C/N=N\CCC(C)=O → CCCC(C)=O.N#N: 49.6 ± 2.1, -63.0 ± 0.6
C/N=N\COC → CCOC.N#N: 46.2 ± 2.0, -63.5 ± 0.4